Calculated reactions, lowest barriers found (gas phase, electronic energies; reactants and products apart; closed-shell steps only)

reaction, reaction energy, barrier (kJ/mol)
CSCCl.NO >> CS.NOCCl  17 ± 2  326 ± 2
N#CC1(Br)C=C1.SC1=CC=CC1 >> N#C[C@@]1(Br)[C@H]2[C@@H]3C=C[C@@](S)(C3)[C@H]21  -176 ± 4  41 ± 4
N#CC1(Br)C=C1.SC1=CC=CC1 >> N#C[C@@]1(Br)C[C@H]1[C@@H]1C=CCC1=S  -196 ± 4  61 ± 4
N#CC1(Br)C=C1.SC1=CC=CC1 >> N#C[C@@]1(Br)C[C@@H]1[C@@H]1C=CCC1=S  -197 ± 4  63 ± 4
N#CC1(Br)C=C1.SC1=CC=CC1 >> N#C[C@@]1(Br)C[C@H]1[C@@H]1C=CC(S)=C1  -197 ± 4  92 ± 4
N#CC1(Br)C=C1.SC1=CC=CC1 >> N=C(C1C=CCC1=S)C1(Br)C=C1  -50 ± 4  98 ± 4
N#CC1(Br)C=C1.SC1=CC=CC1 >> S[C@@]12C=C[C@@H](C1)N=C2C1(Br)C=C1  -25 ± 4  100 ± 4
N#CC1(Br)C=C1.SC1=CC=CC1 >> S[C@@]12C=C[C@@H](C1)C(C1(Br)C=C1)=N2  -29 ± 4  103 ± 4
N#CC1(Br)C=C1.SC1=CC=CC1 >> S=C1CC=CC1/N=C/C1(Br)C=C1  -18 ± 4  136 ± 4
N#CC1(Br)C=C1.SC1=CC=CC1 >> N#C[C@@]1(Br)C=C[C@@]2(S)C=C[C@@H]1C2  -270 ± 4  176 ± 4
N#CC1(Br)C=C1.SC1=CC=CC1 >> SC1=CC(/N=C/C2(Br)C=C2)C=C1  -9 ± 4  179 ± 4
C[C@@H](O)[C@](C)(F)C#N >> CC(F)=C=N.CC=O  203 ± 2  238 ± 2
C[C@@H](O)[C@](C)(F)C#N >> C=C(C#N)C(C)O.F  54 ± 2  259 ± 2
C[C@@H](O)[C@](C)(F)C#N >> C=CC(C)(F)C#N.O  74 ± 2  318 ± 2
C[C@@H](O)[C@](C)(F)C#N >> C[C@H]1OC(=N)[C@@]1(C)F  44 ± 2  326 ± 2
C[C@@H](O)[C@](C)(F)C#N >> CC(F)C#N.CC=O  76 ± 2  390 ± 9
C[C@@H](O)[C@](C)(F)C#N >> C[C@@]1(F)C(=N)C[C@H]1O  83 ± 2  442 ± 2
CO.O=CCCl >> COC(O)CCl  -73 ± 2  118 ± 2
CO.O=CCCl >> COCC=O.Cl  5 ± 2  238 ± 2
CO.O=CCCl >> COC(=O)CCl.[H][H]  -21 ± 2  263 ± 2
BO.FC(F)CCl >> OBC(Cl)C(F)F.[H][H]  4 ± 2  192 ± 2
BO.FC(F)CCl >> OBC(F)(F)CCl.[H][H]  19 ± 2  205 ± 2
BO.FC(F)CCl >> FCCCl.OBF  -201 ± 2  260 ± 2
BO.FC(F)CCl >> CC(F)F.OBCl  -177 ± 2  275 ± 2
C#CCCl.C=[N+](C)[O-] >> CN1CC=C(CCl)O1  -206 ± 2  43 ± 2
C#CCCl.C=[N+](C)[O-] >> CN1CC(CCl)=CO1  -204 ± 2  56 ± 2
C#CCCl.C=[N+](C)[O-] >> C=C=CON(C)CCl  -68 ± 2  150 ± 3
NO.O=C(O)CCCl >> NOC(O)(O)CCCl  -14 ± 2  166 ± 2
NO.O=C(O)CCCl >> CCCl.NOC(=O)O  -13 ± 2  339 ± 2
C=CCCCl.COO >> COOC(C)CCCl  -95 ± 2  178 ± 2
C=CCCCl.COO >> COOCCCCCl  -82 ± 2  194 ± 2
C=CN(C)C.CP(C)CCl >> C[C@@H]([C@@H](Cl)P(C)C)N(C)C  -71 ± 3  225 ± 3
C=CN(C)C.CP(C)CCl >> C[NH+](C)[CH-]CC(Cl)P(C)C  143 ± 3  273 ± 3
C=CN(C)C.CP(C)CCl >> CC(CP(C)CCl)N(C)C  -71 ± 3  277 ± 3
C=N[C@@](CF)(C(=O)Br)[C@H](C)O >> C/N=C(/CF)C(=O)Br.CC=O  71 ± 3  205 ± 3
C=N[C@@](CF)(C(=O)Br)[C@H](C)O >> C=CO.C=N/C(CF)=C(\O)Br  145 ± 3  232 ± 3
C=N[C@@](CF)(C(=O)Br)[C@H](C)O >> C#N.CC(O)/C(CF)=C(\O)Br  70 ± 3  236 ± 3
C=N[C@@](CF)(C(=O)Br)[C@H](C)O >> O=C(Br)[C@]1(CF)NCC[C@@H]1O  -44 ± 3  407 ± 3
ClCCCl.O=CO >> OC(Cl)OCCCl  31 ± 2  272 ± 2
ClCCCl.O=CO >> OC(O)C(Cl)CCl  -11 ± 2  334 ± 2
C1=CCC=C1.CCl >> C1=C[C@@H]2C[C@@H]2C1.Cl  16 ± 2  196 ± 2
C1=CCC=C1.CCl >> ClCC1C=CCC1  -86 ± 2  235 ± 2
C1=CCC=C1.CCl >> C[C@@H]1C=C[C@H](Cl)C1  -95 ± 2  287 ± 2
C1=CCC=C1.CCl >> ClCC1CC=CC1  -87 ± 2  292 ± 9